Computed reactions, easiest found (gas phase, electronic energies; reactants and products apart; closed-shell steps only; machine-learned potential)

COC(=O)/C=[NH+]/[B-](F)(F)F

| product | reaction energy (eV) | barrier (eV) |
|---|---|---|
| COC(=O)C(F)NB(F)F | 0.58 ± 0.03 | 1.87 ± 0.03 |
| COC(=O)/C=N/B(F)F.F | 1.94 ± 0.03 | 2.01 ± 0.03 |
| C#N.CO.FB(F)F.[C-]#[O+] | 1.91 ± 0.03 | 3.05 ± 0.03 |


C=C[Si@H]1C[C@@H]1C

| product | reaction energy (eV) | barrier (eV) |
|---|---|---|
| C=CC/[SiH]=C\C | 0.43 ± 0.02 | 2.40 ± 0.02 |
| C=CC/[SiH]=C/C | 0.43 ± 0.02 | 2.53 ± 0.02 |
| C=C[SiH](C)C=C | -0.79 ± 0.02 | 2.71 ± 0.09 |
| C=C(C)/[SiH]=C\C | 0.31 ± 0.02 | 3.04 ± 0.02 |


C=C(O)C(OC)SCC

| product | reaction energy (eV) | barrier (eV) |
|---|---|---|
| CC=S.CO/C=C(\C)O | 1.07 ± 0.03 | 1.90 ± 0.03 |
| CC=S.CO/C=C(/C)O | 0.87 ± 0.03 | 1.97 ± 0.03 |
| C=O.CCS/C=C(/C)O | 0.18 ± 0.03 | 2.22 ± 0.03 |
| CCSC(OC)C(C)=O | -0.44 ± 0.03 | 2.64 ± 0.03 |
| C#CC(OC)SCC.O | 1.53 ± 0.03 | 3.74 ± 0.03 |


CC/C(Cl)=C/N.N#CC1NCS1

| product | reaction energy (eV) | barrier (eV) |
|---|---|---|
| C/C=C(/Cl)[C@H](N)C(=N)[C@@H]1NCS1 | -0.23 ± 0.04 | 1.79 ± 0.04 |
| CC[C@](Cl)(C=N)/N=C/[C@H]1NCS1 | -0.33 ± 0.04 | 1.92 ± 0.04 |
| CC[C@]1(Cl)N=C=CNCS[C@H]1N | -0.42 ± 0.04 | 2.34 ± 0.04 |
| CC/C(Cl)=C/NC(=N)C1NCS1 | -0.69 ± 0.04 | 2.51 ± 0.04 |


CNN1CC=C[C@H](C)[C@H]1C

| product | reaction energy (eV) | barrier (eV) |
|---|---|---|
| CN[NH+]1CC=C[C-](C)C1C | 2.35 ± 0.03 | 2.95 ± 0.03 |
| C=CC(C)/C=C\CNNC | 1.01 ± 0.03 | 3.13 ± 0.03 |


C#CCCCC.N#C[C@H]1N[C@H]1N

| product | reaction energy (eV) | barrier (eV) |
|---|---|---|
| C=C(CCCC)N=C=C1NC1N | 0.13 ± 0.04 | 2.10 ± 0.04 |